Computed reactions and their energies (gas phase, no zero-point energy; reactants and products apart; closed-shell steps only)

reaction, reaction energy (eV)
C=C1OC=C1C.N=C(S)C(N)Cl >> CC1=CO[C@]1(C)NC(=S)[C@H](N)Cl  -1.37 ± 0.04
C=C1OC=C1C.N=C(S)C(N)Cl >> CC1=C2CN[C@](S)([C@@H](N)Cl)[C@@H]1O2  0.59 ± 0.04
C=C1OC=C1C.N=C(S)C(N)Cl >> C=C1O[C@H](N[C@@H](Cl)C(=N)S)[C@H]1C  -1.38 ± 0.04
C=C1OC=C1C.N=C(S)C(N)Cl >> CC1=COC1CN/C(S)=C(\N)Cl  -0.60 ± 0.04
C=C1OC=C1C.N=C(S)C(N)Cl >> CC1=C(C)[C@H](N[C@H](Cl)C(=N)S)O1  -1.25 ± 0.04
CC(C)=C=C(N)OC(C)C >> CC(C)=CC(=N)OC(C)C  -1.17 ± 0.03
CC(C)=C=C(N)OC(C)C >> CC(C)=O.CC(C)C#CN  0.43 ± 0.03
CC(C)=C=C(N)OC(C)C >> C=CC.CC(C)=C=C(N)O  0.85 ± 0.03
CC1(Cl)CNO1 >> CC1=CNO1.Cl  0.97 ± 0.02
CC1(Cl)CNO1 >> C=N.CC(=O)Cl  -1.51 ± 0.02
CC1(Cl)CNO1 >> C=C1CNO1.Cl  0.97 ± 0.02
CC1(Cl)CNO1 >> C[C@H]1ON[C@H]1Cl  0.16 ± 0.02
B[C@H]1C[C@@H]1CF.FP1C2CN21 >> B[C@H]1C[C@@H]1CN1C[C@H]1P(F)F  -2.10 ± 0.03
CC(=O)C(N)(F)S >> CC(=O)C(N)=S.F  -0.20 ± 0.02
CC(=O)C(N)(F)S >> CC(=O)C([NH3+])(F)[S-]  0.62 ± 0.02
CC(=O)C(N)(F)S >> C[C@]1(O)S[C@]1(N)F  0.30 ± 0.02
CC(=O)C(N)(F)S >> C[C@]1(O)N[C@@]1(F)S  1.05 ± 0.02
CC(=O)C(N)(F)S >> C=C(O)C(N)(F)S  0.45 ± 0.02
CC1CC/C1=N\C#N >> CC1CC=C1N=C=N  0.51 ± 0.02
CC1CC/C1=N\C#N >> C=C=NC#N.C=CC  1.65 ± 0.02
CC1CC/C1=N\C#N >> CC1CC=C1NC#N  0.38 ± 0.02
CC1CC/C1=N\C#N >> N=C=N[C@]12CC[C@H]1C2  0.91 ± 0.02
CC1CC/C1=N\C#N >> C[C@H]1[C@@H]2C[C@]12N=C=N  1.47 ± 0.02